Lowest calculated barriers found (gas phase, no zero-point energy; reactants and products apart; closed-shell steps only)

product, barrier, reaction energy (kJ/mol)

Reactions of CC(=N)N1CNCOC1
C1NCOCN1.CC#N	262 ± 3	35 ± 3
C=NCN(CO)C(C)=N	291 ± 3	27 ± 3
C[C@]1(N)[C@H]2NCN1CO2	392 ± 3	14 ± 3
C.N#CN1CNCOC1	443 ± 3	67 ± 3
Reactions of CC[C@H]1[C@H](F)[C@@]1(C)S
CCC(F)/C=C(\C)S	219 ± 9	-44 ± 2
CCC(CF)C(C)=S	233 ± 2	-47 ± 2
CCCC(F)C(C)=S	234 ± 2	-56 ± 2
CC/C=C(/C)C(F)S	262 ± 9	-34 ± 2
C/C=C/C(C)(S)CF	280 ± 2	-36 ± 2
CCC1=CC1(C)S.F	320 ± 2	129 ± 2
C=C1[C@@H](F)[C@@H]1CC.S	343 ± 3	143 ± 2
Reactions of CCN1CCC=C1Br
BrC1=NCCC1.C=C	225 ± 2	55 ± 2
CC[N+]1=CCC[C-]1Br	248 ± 2	108 ± 2
CC/N=C(\Br)C1CC1	281 ± 9	22 ± 2
Reactions of CCN=C=C=NB1CO1
C=C.N#C/C=N/B1CO1	118 ± 3	-60 ± 3
CCN=C=C=NBC=O	294 ± 3	37 ± 3
Reactions of C/C=C(\F)C(C)CCl
C=C(C)/C(F)=C/C.Cl	259 ± 2	59 ± 2
CC=C=C(C)CCl.F	299 ± 2	107 ± 2
C/C=C(\F)C(Cl)CC	311 ± 2	2 ± 2
Reactions of C/C(N)=C\C(=S)Br
CC1(N)C=C(Br)S1	87 ± 2	58 ± 2
C=C(N)/C=C(\S)Br	115 ± 2	61 ± 2
Reactions of C/C=C(\Cl)N=O.CCC1CS1
CC[C@]1([C@H](C)/C(Cl)=N\O)CS1	161 ± 3	-145 ± 3
CC[C@]1([C@@H](C)[C@H](Cl)N=O)CS1	309 ± 3	-78 ± 3
Reactions of BC(C)(CC)CCO
BC(C)(C=C)CC.O	255 ± 2	40 ± 2
BC(C)(C)CC.C=O	374 ± 2	69 ± 2